Calculated relative energies of isomers, kJ/mol (gas phase, no zero-point energy; best shapes found; machine-learned potential, ±2 kJ/mol)

| isomer | energy |
|---|---|
| N=CC(N=C=S)C(=O)F | 0 |
| N#CSN/C=C\C(=O)F | 12 |
| N#CSN/C=C/C(=O)F | 27 |
| N=CC1=NC(=S)OC1F | 50 |
| O[C@@]1(F)N=C[C@H]1N=C=S | 83 |

| isomer | energy |
|---|---|
| O[C@H]1CS[C@H](Cl)CN1 | 0 |
| OC[C@@H]1NC[C@@H](Cl)S1 | 13 |
| OC/C=N/CC(S)Cl | 79 |
| OCC(S)N/C=C\Cl | 81 |

| isomer | energy |
|---|---|
| NCSC(=O)C(=O)O | 0 |
| O=C1SCNC1(O)O | 4 |
| O=C(O)C1(O)NCS1 | 54 |

| isomer | energy |
|---|---|
| N#CC1C=CC=NC1 | 0 |
| N#CN1C=CC=CC1 | 31 |
| C=C/C=C\C=N\C#N | 70 |
| N#C[N+]1=CCC=C[CH-]1 | 160 |